Calculated reactions, lowest barriers found (gas phase, electronic energies; reactants and products apart; closed-shell steps only)

# C1SC2NSN1N2

| product | reaction energy (kcal/mol) | barrier (kcal/mol) | kind |
|---|---|---|---|
| SCN1NC=NS1 | +1 ± 1 | 38 ± 1 |  |
| SCN1N=CNS1 | +6 ± 1 | 38 ± 1 |  |
| N=CN/[S+]=N\C[S-] | +27 ± 2 | 44 ± 2 |  |
| NN1CSC=NS1 | -4 ± 1 | 56 ± 1 |  |

# CCC[C@@]1([C@H](C)S)NC[C@@H]1S

| product | reaction energy (kcal/mol) | barrier (kcal/mol) | kind |
|---|---|---|---|
| CCC[C@](C=S)(NC)[C@H](C)S | 0 ± 1 | 69 ± 1 |  |

# C1=CP2CC2S1.O=C=C=C(S)S

| product | reaction energy (kcal/mol) | barrier (kcal/mol) | kind |
|---|---|---|---|
| O=C=C(C(=S)S)[C@@H]1CP2C[C@H]2S1 | -39 ± 1 | 17 ± 1 | addition |
| O=C=C(C(=S)S)[C@@H]1CS[C@H]2CP21 | -41 ± 1 | 22 ± 1 | addition |
| O=C=C(CC1[P-]C=CS1)C(S)=[SH+] | -2 ± 2 | 28 ± 2 |  |
| O=C=CC(S)(S)Cc1pccs1 | -45 ± 1 | 34 ± 1 |  |
| O=C=C1[C@@H]2S[C@@H]3CP3[C@@H]2C1(S)S | -19 ± 1 | 36 ± 2 | [2+2] cycloaddition |

# CN1CC=CC(=O)O1

| product | reaction energy (kcal/mol) | barrier (kcal/mol) | kind |
|---|---|---|---|
| C=NC/C=C\C(=O)O | -27 ± 1 | 49 ± 1 |  |
| C/N=C/C=C\C(=O)O | -32 ± 1 | 67 ± 1 |  |
| CN(O)/C=C\C=C=O | +28 ± 1 | 67 ± 1 |  |
| C=CCC(=O)ON=C | +8 ± 1 | 68 ± 1 |  |
| C/N=C\C=C/C(=O)O | -28 ± 1 | 69 ± 2 |  |
| CN1CC=C=C(O)O1 | +57 ± 1 | 75 ± 1 | [1,3] hydrogen shift |

# NC(CO)NC#CS

| product | reaction energy (kcal/mol) | barrier (kcal/mol) | kind |
|---|---|---|---|
| N=C=CS.N=CCO | +7 ± 1 | 35 ± 1 |  |
| N.OC/C=N/C#CS | +17 ± 1 | 46 ± 1 | loss of ammonia |
| N[C@@H]1CO[C@H](S)[C]N1 | +4 ± 1 | 52 ± 1 |  |
| N=CCO.NC#CS | +17 ± 1 | 67 ± 1 |  |

# CCC(C)(O)NC(C)C

| product | reaction energy (kcal/mol) | barrier (kcal/mol) | kind |
|---|---|---|---|
| CC(C)N.CCC(C)=O | +7 ± 1 | 39 ± 1 |  |
| CC/C(C)=N/C(C)C.O | +9 ± 1 | 47 ± 1 | loss of water |
| CC/C(C)=N\C(C)C.O | +9 ± 1 | 48 ± 1 | loss of water |
| CC.CC(=O)NC(C)C | -7 ± 1 | 74 ± 1 | loss of ethane |
| C=C(O)CC.CC(C)N | +19 ± 1 | 75 ± 1 |  |
| C/C(O)=N\C(C)C.CC | +6 ± 1 | 94 ± 1 | loss of ethane |
| C/C(O)=N/C(C)C.CC | +8 ± 1 | 99 ± 1 | loss of ethane |
| CC(C)NCC(C)(C)O | 0 ± 1 | 117 ± 1 |  |

# CC=C=C(N=C=O)OC

| product | reaction energy (kcal/mol) | barrier (kcal/mol) | kind |
|---|---|---|---|
| C/C=C1/C(=O)N=C1OC | -10 ± 1 | 25 ± 1 | ring closure (ring of 4) |
| CC#C/C(=N\C=O)OC | +4 ± 1 | 43 ± 1 | [1,5] hydrogen shift |
| COC#CC(C)OC#N | +35 ± 1 | 48 ± 1 | [3,3] sigmatropic shift |
| C=O.CCC#CN=C=O | +18 ± 1 | 56 ± 1 | loss of formaldehyde |
| C=O.CC=C=C=NC=O | +37 ± 1 | 66 ± 1 | loss of formaldehyde |
| C#C/C(=N\C(C)=O)OC | +3 ± 1 | 76 ± 1 | [1,5] shift of a group |

# N#C/C=C/CN.NB1CCN1

| product | reaction energy (kcal/mol) | barrier (kcal/mol) | kind |
|---|---|---|---|
| N#CCC(CN)NB1CCN1 | -18 ± 1 | 50 ± 1 | addition |
| N#CC(CCN)NB1CCN1 | -14 ± 1 | 69 ± 1 | addition |
| NCC1C=C=NB(N)NCC1 | -29 ± 1 | 69 ± 1 |  |
| N=C=C[C@@H](CN)[C@@H]1CB(N)N1 | 0 ± 1 | 81 ± 2 | addition |